Calculated barriers (gas phase, electronic energies; relative to separate molecules; closed-shell steps only)

reaction, barrier (kcal/mol)
C=C=NC(P)(CP)N=C>>N#CCC/N=C(\P)CP  18 ± 1
C=C=NC(P)(CP)N=C>>N#CCC/N=C(/P)CP  20 ± 1
C=C=NC(P)(CP)N=C>>C=N/C(P)=C\P.CC#N  33 ± 1
C=C=NC(P)(CP)N=C>>C=C/N=C(/P)N=C.C=P  44 ± 1
C=C=NC(P)(CP)N=C>>C=C=N/C(P)=N/C.C=P  45 ± 1
C=C=NC(P)(CP)N=C>>C=NC1(P)CPCC=N1  49 ± 2
C=C=NC(P)(CP)N=C>>C#C/N=C(/CP)N=C.P  61 ± 2
C/C(N)=C/C(C)(O)O>>CC(=O)/C=C(/C)N.O  38 ± 1
C/C(N)=C/C(C)(O)O>>CC(=N)CC(C)(O)O  67 ± 1
C/C(N)=C/C(C)(O)O>>C.C/C(N)=C/C(=O)O  74 ± 1
C/C(N)=C/C(C)(O)O>>CC(N)=C=C(C)O.O  77 ± 1
C[SiH2]C(C)N>>C[SiH-]C(C)[NH3+]  60 ± 1
C[SiH2]C(C)N>>CC[SiH](C)N  68 ± 1
C[SiH2]C(C)N>>C=C[SiH2]C.N  70 ± 1
C[SiH2]C(C)N>>CC(C)[SiH2]N  73 ± 1
C[SiH2]C(C)N>>C[C@H]1N[Si@@H]1C.[H][H]  76 ± 1
C[SiH2]C(C)N>>C.C[SiH2]C=N  79 ± 2
C[SiH2]C(C)N>>C.CC1N[SiH2]1  82 ± 1
C[SiH2]C(C)N>>C/[SiH]=C(\C)N.[H][H]  84 ± 1
COCC(C)(C)OC(C)Cl>>CC=O.COC=C(C)C.Cl  48 ± 1
COCC(C)(C)OC(C)Cl>>C=C(C)COC.CC=O.Cl  50 ± 1
COCC(C)(C)OC(C)Cl>>C=C(C)COC.CC(O)Cl  69 ± 1
COCC(C)(C)OC(C)Cl>>CC(=O)Cl.COCC(C)C  89 ± 2
C=C=NOC1(OC)CCC1>>C=CN=O.COC1=CCC1  59 ± 1
C=CC(=N)Cl.C=CC1(P)CO1>>P[C@]1([C@@H]2CCC=C(Cl)N2)CO1  23 ± 1
C=CC(=N)Cl.C=CC1(P)CO1>>P[C@]1([C@H]2CC=C(Cl)NC2)CO1  27 ± 1
COC/[NH+]=C(\C)C(F)F>>C[OH+]C/N=C(\C)C(F)F  34 ± 1
COC/[NH+]=C(\C)C(F)F>>C/[NH+]=C(\C)C(F)F.C=O  102 ± 2
C=C1C=C(C)[SiH2]C1>>CC1=CC(C)=[SiH]C1  59 ± 1
C=C1C=C(C)[SiH2]C1>>CC12C=C(C[SiH2]1)C2  85 ± 1
C=C1C=C(C)[SiH2]C1>>C=C1C=C(C)C[SiH2]1  86 ± 1
C=C=NC(O)S.C=COC1C=C1>>C=C(/N=C(/O)S)C(C)OC1C=C1  31 ± 1
CN1CC[C@H](Cl)[C@@]1(N)O>>CNCCC(Cl)C(N)=O  37 ± 1
CN1CC[C@H](Cl)[C@@]1(N)O>>CN1CCC(Cl)C1=O.N  40 ± 1
CN1CC[C@H](Cl)[C@@]1(N)O>>CN1CCC(Cl)=C1N.O  40 ± 1
CN1CC[C@H](Cl)[C@@]1(N)O>>CNCCC(Cl)C(=N)O  47 ± 1
CN1CC[C@H](Cl)[C@@]1(N)O>>CN(CCCCl)C(N)=O  66 ± 1
CN1CC[C@H](Cl)[C@@]1(N)O>>C[NH+]1CC[C-](Cl)C1(N)O  67 ± 1
CN1CC[C@H](Cl)[C@@]1(N)O>>CN1CCC(Cl)C1=N.O  70 ± 1
CC(P)P(C)O.CP1CSC1=O>>CC(PSCP(C)C=O)P(C)O  51 ± 1
CC(P)P(C)O.CP1CSC1=O>>CC(P)P(C)OP(C)CSC=O  57 ± 1
CC(P)P(C)O.CP1CSC1=O>>CC(=O)P(C)CSP(O)C(C)P  85 ± 1
O=C1C=CC([O-])(OO)C=C1Cc1ccccc1>>O=C(O)/C=C\C(=O)/C(=C\[O-])Cc1ccccc1  38 ± 2